Addition, calculated (gas phase, electronic energies; relative to the pair in contact; closed-shell steps only; machine-learned potential)

reaction energy, barrier in kcal/mol
- CS(=O)(=O)C=[N+]=[N-].C[S-] → CS/N=N\C=S(C)(=O)[O-]: -6.7 ± 0.6, 9.6 ± 0.6
- C=[N+]=[N-].[CH2-]C#N → C=C=N[N-]N=C: 20.2 ± 0.4, 23.7 ± 0.4
- C=[N+]=[N-].O=N[O-] → C=[N+]=NN([O-])[O-]: 10.0 ± 0.4, 19.4 ± 0.5
- [C-]#N.[N-]=[N+]=COc1ccccc1 → N#C[N-]/N=C/Oc1ccccc1: -27.5 ± 0.9, 13.2 ± 0.9
- CC(=O)C=[N+]=[N-].C[S-] → CS/N=N\C=C(/C)[O-]: -10.6 ± 0.6, 74.2 ± 0.6
- C[S-].Cc1ccc(C=[N+]=[N-])cc1 → CS[N-]/N=C/c1ccc(C)cc1: 1.1 ± 0.8, 9.6 ± 0.8
- C=[N+]=[N-].O=P([O-])(O)O → N=NCOP(=O)([O-])O: -4.3 ± 0.6, 36.6 ± 0.6
- C=C[O-].C=[N+]=[N-] → C=N[N-]CC=O: -5.4 ± 0.4, 13.8 ± 0.4
- C=[N+]=[N-].C[S-] → C=N[N-]SC: 4.4 ± 0.3, 8.9 ± 0.4
- C=[N+]=[N-].C=[NH2+] → C=N/[NH+]=C/N: -34.5 ± 0.3, 55.6 ± 0.3
- O=P([O-])(O)O.[N-]=[N+]=CC1CC1 → N=NC(OP(=O)([O-])O)C1CC1: -4.3 ± 0.8, 36.4 ± 0.8
- C=C[O-].[N-]=[N+]=COC(F)(F)F → C=CO[N-]/N=C/OC(F)(F)F: 6.6 ± 0.9, 9.8 ± 0.9